Computed reactant, transition state and product (electronic energies, gas phase; from a machine-learned potential, ±0.6 kcal/mol)

C/C=C(\CF)OCO → C=O.CCC(=O)CF (loss of formaldehyde)

Reactant (Å):
C -1.8 0.6 -1.0
C -0.6 -0.1 -0.6
C 0.3 0.3 0.2
C 0.2 1.6 1.0
F -0.9 1.5 1.9
O 1.5 -0.3 0.5
C 1.8 -1.5 -0.1
O 1.1 -2.6 0.4
H -1.9 1.6 -0.5
H -2.7 0.1 -0.7
H -1.9 0.8 -2.0
H -0.4 -1.0 -1.2
H -0.1 2.5 0.4
H 1.1 1.8 1.6
H 1.6 -1.4 -1.2
H 2.8 -1.7 0.1
H 0.1 -2.4 0.3

Transition state (Å), 36.5 kcal/mol above it:
C -1.9 0.3 -0.7
C -0.5 -0.1 -0.8
C 0.5 0.5 0.0
C 0.2 1.5 1.1
F -0.9 1.2 1.8
O 1.7 0.1 -0.1
C 1.8 -1.7 -0.1
O 0.7 -2.2 0.2
H -2.0 1.4 -0.7
H -2.5 -0.1 0.1
H -2.4 -0.0 -1.6
H -0.1 -0.4 -1.7
H 0.1 2.5 0.6
H 1.1 1.6 1.8
H 2.2 -1.8 -1.1
H 2.5 -1.7 0.7
H -0.2 -1.3 -0.2

Product (Å), at -0.5 kcal/mol:
C -1.8 0.8 -1.1
C -0.8 -0.2 -0.6
C 0.3 0.5 0.2
C -0.1 1.0 1.6
F -1.3 0.6 2.0
O 1.4 0.8 -0.2
C 2.5 -1.9 -0.3
O 1.5 -2.5 0.0
H -1.4 1.5 -1.7
H -2.3 1.3 -0.3
H -2.6 0.2 -1.7
H -0.3 -0.7 -1.4
H -0.1 2.1 1.6
H 0.6 0.7 2.3
H 2.7 -1.9 -1.4
H 3.1 -1.4 0.4
H -1.2 -1.0 0.0

Bond lengths, start to saddle to product (Å; atoms in order): O6-C7 1.41, 1.81, 2.90; O8-H17 0.96, 1.26, 3.11; C2-H17 2.60, 1.35, 1.09


CCOC1(NC)CN1 → CCO/C(CN)=N\C

Reactant (Å):
C 1.9 0.7 1.9
C 0.9 1.0 0.9
O 0.7 -0.3 0.2
C -0.3 -0.2 -0.8
N -1.6 0.1 -0.4
C -2.2 -0.9 0.4
C 0.2 0.2 -2.1
N -0.1 -1.2 -1.8
H 2.2 1.7 2.4
H 2.9 0.3 1.5
H 1.6 0.0 2.7
H 1.3 1.7 0.1
H -0.0 1.4 1.3
H -2.1 0.4 -1.1
H -1.6 -1.1 1.3
H -2.3 -1.9 -0.2
H -3.2 -0.6 0.7
H 1.3 0.5 -2.2
H -0.5 0.7 -2.9
H 0.7 -1.7 -1.6

Transition state (Å), 36.5 kcal/mol above it:
C 2.2 0.6 1.7
C 1.2 1.1 0.7
O 0.1 0.2 0.6
C -0.6 0.1 -0.5
N -1.7 -0.5 -0.4
C -2.1 -1.3 0.8
C -0.2 0.5 -1.9
N -0.4 -0.7 -2.7
H 3.0 1.3 1.9
H 2.7 -0.3 1.3
H 1.7 0.3 2.6
H 1.6 1.3 -0.3
H 0.7 2.0 1.1
H -2.0 -0.8 -1.3
H -1.9 -0.7 1.7
H -1.6 -2.2 0.9
H -3.2 -1.4 0.7
H 0.8 1.0 -1.9
H -0.9 1.3 -2.2
H 0.5 -1.2 -2.5

Product (Å), at -18.7 kcal/mol:
C 1.8 1.2 1.2
C 0.4 1.7 0.7
O -0.5 0.7 0.7
C -0.5 -0.3 -0.3
N -1.1 -1.4 -0.1
C -1.8 -1.6 1.1
C 0.1 0.1 -1.6
N 0.1 -1.0 -2.6
H 2.5 2.0 1.3
H 2.2 0.4 0.6
H 1.6 0.8 2.2
H 0.5 2.1 -0.3
H 0.0 2.5 1.3
H -0.9 -1.2 -2.7
H -1.1 -1.3 2.0
H -2.0 -2.7 1.2
H -2.7 -1.0 1.2
H 1.2 0.3 -1.4
H -0.3 1.0 -2.0
H 0.5 -1.8 -2.2

Bond lengths, start to saddle to product (Å; atoms in order): C4-N8 1.45, 2.32, 2.50; N5-H14 1.01, 1.02, 2.61; N8-H14 2.68, 2.14, 1.01


C=CC1(C2CC2)CN1 → C=C[C-]([NH+]=C)C1CC1 (ring opening)

Reactant (Å):
C -1.0 -2.2 1.6
C -1.1 -1.1 0.9
C 0.1 -0.4 0.2
C -0.4 0.6 -0.9
C 0.5 1.6 -1.4
C -0.7 2.0 -0.5
C 1.4 -1.1 -0.0
N 1.2 -0.1 1.0
H -1.9 -2.5 2.1
H -0.1 -2.7 1.8
H -2.0 -0.5 0.8
H -1.1 0.1 -1.6
H 0.4 1.9 -2.5
H 1.5 1.8 -1.0
H -1.5 2.5 -1.0
H -0.4 2.3 0.5
H 1.5 -2.1 0.4
H 1.9 -0.9 -0.9
H 1.7 0.8 0.7

Transition state (Å), 42.5 kcal/mol above it:
C -0.9 -2.5 1.2
C -1.2 -1.3 0.6
C -0.2 -0.2 0.3
C -0.6 0.8 -0.8
C 0.4 1.5 -1.6
C -0.4 2.3 -0.5
C 1.7 -1.0 0.5
N 0.9 0.0 1.0
H -1.8 -3.1 1.5
H 0.1 -2.8 1.4
H -2.2 -1.0 0.4
H -1.5 0.5 -1.3
H 0.2 1.7 -2.6
H 1.4 1.3 -1.3
H -1.2 2.9 -0.9
H 0.1 2.6 0.4
H 2.2 -1.7 1.1
H 1.8 -1.1 -0.6
H 1.2 1.0 1.2

Product (Å), at +11.5 kcal/mol:
C -0.0 -2.7 -0.3
C -0.4 -1.4 -0.6
C -0.2 -0.2 0.1
C -0.8 1.1 -0.4
C -0.4 1.6 -1.7
C 0.1 2.3 -0.5
C 1.0 -1.0 2.2
N 0.4 -0.1 1.3
H -0.3 -3.5 -1.0
H 0.5 -3.0 0.6
H -0.9 -1.3 -1.5
H -1.8 1.3 -0.1
H -1.1 2.1 -2.3
H 0.4 1.0 -2.2
H -0.4 3.3 -0.2
H 1.1 2.2 -0.2
H 1.4 -0.6 3.1
H 0.9 -2.0 2.0
H 0.5 0.9 1.7

Changing bonds at start, saddle and product (Å; atoms numbered as listed): C3-C7 1.48, 2.10, 2.48